Calculated reaction energies (gas phase, no zero-point energy; reactants and products apart; closed-shell steps only; ±0.02 eV)

reactant: Cl[C:2]1=C([NH2:1])OC1.NOC1=[CH:3][NH:4]1
product: Cl[CH:2]1COC1=[NH:1].NOC1=[N:4][CH2:3]1
bonds: broken N1–H5, N4–H6; formed C2–H6, H5–C3
reaction energy: -2.36 eV

reactant: NO[C:3]1=C[NH:4]1.N[C:1]1=[C:2](Cl)CO1
product: NO[C@:3]1([C@@:1]2(N)OC[C@@H:2]2Cl)C=[N:4]1
bonds: broken N4–H5; formed C1–C3, C2–H5
reaction energy: -3.04 eV

reactant: CC(C)(C)/[CH:1]=C/[NH2:2]
product: CC(C)(C)[CH2:1]C=[NH:2]
bonds: broken N2–H3; formed C1–H3
reaction energy: -0.08 eV

reactant: CC(C)(C)/[CH:1]=C/[NH2:2]
product: CC(C)(C)/[C-:1]=C/[NH3+:2]
bonds: broken C1–H3; formed N2–H3
reaction energy: +2.95 eV

reactant: CO[CH:3]([S:2]C(O)=[CH2:1])[CH3:4]
product: CO[CH:3]=[CH2:4].OC([CH3:1])=[S:2]
bonds: broken S2–C3, C4–H5; formed C1–H5
reaction energy: +0.29 eV

reactant: C=[C:1]([OH:2])[S:3]C(C)OC
product: C=[C:1]=[O:2].COC(C)[SH:3]
bonds: broken C1–S3, O2–H4; formed S3–H4
reaction energy: +0.63 eV

reactant: COC(C)SC(=[CH2:1])[OH:2]
product: COC(C)SC([CH3:1])=[O:2]
bonds: broken O2–H3; formed C1–H3
reaction energy: -0.86 eV

reactant: C1=NC([C:3]#[CH:2])C1.C1OP1[NH2:1]
product: C1=NC(/[CH:3]=[CH:2]\[NH:1]P2CO2)C1
bonds: broken N1–H4; formed N1–C2, H4–C3
reaction energy: -1.64 eV

reactant: C1=N[O:3][CH:2]([OH:1])C1
product: C(/C[CH:2]=[O:1])=N/[OH:3]
bonds: broken O1–H4, C2–O3; formed O3–H4
reaction energy: +0.37 eV

reactant: O[CH:1]1CC=[N:2][O:3]1
product: O[C:1](CC=[NH:2])=[O:3]
bonds: broken C1–H4, N2–O3; formed N2–H4
reaction energy: -1.78 eV

reactant: C1=NO[CH:2]([OH:1])[CH2:3]1
product: [OH2:1].c1no[cH:2][cH:3]1
bonds: broken O1–C2, C3–H4; formed O1–H4
reaction energy: -0.01 eV

reactant: C1[CH:2]([OH:1])[O:4]N=[CH:3]1
product: C([CH:2]=[O:1])[CH2:3]N=[O:4]
bonds: broken O1–H5, C2–O4; formed C3–H5
reaction energy: +1.01 eV

reactant: CC1=NC[C:2](=[CH2:1])C1[SH:3]
product: CC1=NC[C@:2]2([CH3:1])[C@H]1[S:3]2
bonds: broken S3–H4; formed C1–H4, C2–S3
reaction energy: -0.27 eV

reactant: C=C1[CH2:1]N=C(C)[CH:2]1[SH:3]
product: C=C1[CH:1]=NC(C)=[CH:2]1.[SH2:3]
bonds: broken C1–H4, C2–S3; formed S3–H4
reaction energy: +0.63 eV

reactant: C=[C:1]1CN=C(C)[CH:2]1[SH:3]
product: C=[CH:1]C/N=C(/C)[CH:2]=[S:3]
bonds: broken C1–C2, S3–H4; formed C1–H4
reaction energy: +1.05 eV

reactant: CC1=N[CH2:3][C:2](=[CH2:1])C1S
product: CC1=N[C@H:3]2[CH2:1][C@H:2]2[C@@H]1S
bonds: broken C3–H4; formed C1–C3, C2–H4
reaction energy: +0.23 eV

reactant: SC1C([CH3:4])=[N:3]C[C:2]1=[CH2:1]
product: S[C@H]1C(=[CH2:4])[N:3]2C[C@@:2]12[CH3:1]
bonds: broken C4–H5; formed C1–H5, C2–N3
reaction energy: +1.67 eV

reactant: C=C1CN=[C:1]([CH3:2])[CH:3]1S
product: C=C(CN=[C:1]=[CH2:2])[CH2:3]S
bonds: broken C1–C3, C2–H4; formed C3–H4
reaction energy: +1.33 eV